Calculated reactions (electronic energies, gas phase; products apart; closed-shell steps only)

reactant: FCOC(=C=[CH2:1])CC[NH2:2]
product: FCOC1=[C-][CH2:1][NH2+:2]CC1
bonds: formed C1-N2
barrier: 42.7 ± 0.6 kcal/mol
reaction energy: 41.4 ± 0.7 kcal/mol

reactant: NCC[C:2](=C=[CH2:1])[O:3][CH2:4]F
product: F[CH:4]=[O:3].NCC[C:2]#C[CH3:1]
bonds: broken C2-O3, C4-H5; formed C1-H5
barrier: 45.9 ± 0.6 kcal/mol
reaction energy: -6.8 ± 0.6 kcal/mol


reactant: C[CH:1]1[CH2:2][P:3](C)[O:4]1
product: C[CH:1]=[CH2:2].C[P:3]=[O:4]
bonds: broken C1-O4, C2-P3
barrier: 40.5 ± 0.4 kcal/mol
reaction energy: 17.6 ± 0.4 kcal/mol

reactant: CC1C[P:1]([CH3:2])[O:3]1
product: CC(C[P:1]=[CH2:2])[OH:3]
bonds: broken P1-O3, C2-H4; formed O3-H4
barrier: 56.6 ± 0.4 kcal/mol
reaction energy: 18.9 ± 0.4 kcal/mol

reactant: C[CH:1]1[CH2:2][P:3](C)[O:4]1
product: C[CH:1]=[O:4].C[P:3]=[CH2:2]
bonds: broken C1-C2, P3-O4
barrier: 59.4 ± 0.4 kcal/mol
reaction energy: 31.6 ± 0.4 kcal/mol

reactant: CC1[CH2:1][P:2](C)[O:3]1
product: CC(/[CH:1]=[P:2]\C)[OH:3]
bonds: broken C1-H4, P2-O3; formed O3-H4
barrier: 94.5 ± 0.5 kcal/mol
reaction energy: 17.1 ± 0.4 kcal/mol


reactant: CC[C@@]1(C)[C@H](N)C[C@:1]1([CH3:2])[Cl:3]
product: CC[C@@]1(C)[C@H](N)C[C:1]1=[CH2:2].[ClH:3]
bonds: broken C1-Cl3, C2-H4; formed Cl3-H4
barrier: 56.9 ± 0.7 kcal/mol
reaction energy: 22.9 ± 0.7 kcal/mol

reactant: CC[C@@:1]1(C)[C@H:2](N)[CH2:3][C@:4]1(C)Cl
product: CC/[C:1](C)=[CH:2]/N.C[C:4](Cl)=[CH2:3]
bonds: broken C1-C4, C2-C3
barrier: 66.1 ± 2.1 kcal/mol
reaction energy: 21.0 ± 0.7 kcal/mol

reactant: CC[C@]1(C)[C@@](C)(Cl)[CH2:3][C@H:1]1[NH2:2]
product: CC[C@]1(C)[C@@](C)(Cl)[CH:3]=[CH:1]1.[NH3:2]
bonds: broken C1-N2, C3-H4; formed N2-H4
barrier: 71.5 ± 0.7 kcal/mol
reaction energy: 22.6 ± 0.7 kcal/mol

reactant: CC[C@@:1]1(C)[C@H:2](N)[CH2:3][C@:4]1(C)Cl
product: CC/[C:1](C)=[C:4](\C)Cl.N[CH:2]=[CH2:3]
bonds: broken C1-C2, C3-C4
barrier: 73.0 ± 2.1 kcal/mol
reaction energy: 20.6 ± 0.7 kcal/mol

reactant: CC[C@@:1]1([CH3:2])[C@H](N)C[C@:3]1(C)Cl
product: CC[C:1]([C@H](N)C[C@H:3](C)Cl)=[CH2:2]
bonds: broken C1-C3, C2-H4; formed C3-H4
barrier: 92.2 ± 0.7 kcal/mol
reaction energy: 2.4 ± 0.7 kcal/mol


reactant: CC[C@H](O[C@@H](C)F)[O:1][CH2:2][SH:3]
product: CC[C@H](O[C@@H](C)F)[OH:1].[CH2:2]=[S:3]
bonds: broken O1-C2, S3-H4; formed O1-H4
barrier: 44.7 ± 0.7 kcal/mol
reaction energy: 17.4 ± 0.7 kcal/mol


reactant: CC(C)(C(O)=[C:2]=S)[NH2:1]
product: CC1(C)C(O)=[C:2]([S-])[NH2+:1]1
bonds: formed N1-C2
barrier: 12.8 ± 0.6 kcal/mol
reaction energy: 10.2 ± 0.6 kcal/mol

reactant: CC(N)([CH3:1])[C:2](O)=[C:3]=S
product: C[C@@]1(N)[CH2:1][C@:2]1(O)[CH:3]=S
bonds: broken C1-H4; formed C1-C2, C3-H4
barrier: 44.8 ± 2.1 kcal/mol
reaction energy: -1.0 ± 0.6 kcal/mol

reactant: CC(N)([CH3:1])[C:2](O)=[C:3]=S
product: C[C@@]1(N)[CH2:1][C@@:2]1(O)[CH:3]=S
bonds: broken C1-H4; formed C1-C2, C3-H4
barrier: 47.4 ± 2.1 kcal/mol
reaction energy: -0.6 ± 0.6 kcal/mol

reactant: C[C:1](N)([CH3:2])[C:3](O)=C=[S:4]
product: C[C:1](N)=[CH2:2].O[C:3]#C[SH:4]
bonds: broken C1-C3, C2-H5; formed S4-H5
barrier: 49.9 ± 0.6 kcal/mol
reaction energy: 40.9 ± 0.6 kcal/mol

reactant: CC(C)([NH2:1])[C:2](O)=[C:3]=S
product: CC1(C)[NH:1][C:2]1(O)[CH:3]=S
bonds: broken N1-H4; formed N1-C2, C3-H4
barrier: 50.3 ± 2.1 kcal/mol
reaction energy: 0.8 ± 0.6 kcal/mol

reactant: C[C:1](N)(C(O)=[C:3]=S)[CH3:2]
product: C/[C:1](N)=C(/O)[C:3](=S)[CH3:2]
bonds: broken C1-C2; formed C2-C3
barrier: 58.3 ± 0.6 kcal/mol
reaction energy: -24.1 ± 0.6 kcal/mol


reactant: C=C[C:1](CBO)([OH:2])[SH:3]
product: C=C[C:1](CBO)=[S:3].[OH2:2]
bonds: broken C1-O2, S3-H4; formed O2-H4
barrier: 43.0 ± 0.6 kcal/mol
reaction energy: 8.1 ± 0.6 kcal/mol

reactant: C=C[C:1](CBO)([OH:2])[SH:3]
product: C=C[C:1](CBO)=[O:2].[SH2:3]
bonds: broken C1-S3, O2-H4; formed S3-H4
barrier: 43.6 ± 0.6 kcal/mol
reaction energy: 4.5 ± 0.6 kcal/mol

reactant: OC(S)(C[BH:3]O)[CH:2]=[CH2:1]
product: O[C@@]1(S)C[B:3](O)[C@H:2]1[CH3:1]
bonds: broken B3-H4; formed C1-H4, C2-B3
barrier: 44.2 ± 0.6 kcal/mol
reaction energy: -2.4 ± 0.6 kcal/mol

reactant: OBCC(O)([CH:2]=[CH2:1])[SH:3]
product: OBC[C@]1(O)[C@@H:2]([CH3:1])[S:3]1
bonds: broken S3-H4; formed C1-H4, C2-S3
barrier: 58.6 ± 0.6 kcal/mol
reaction energy: -6.2 ± 0.6 kcal/mol

reactant: C=[CH:1][C:2](O)(CBO)[SH:3]
product: C=[CH2:1].OBC[C:2](O)=[S:3]
bonds: broken C1-C2, S3-H4; formed C1-H4
barrier: 71.7 ± 0.6 kcal/mol
reaction energy: 9.9 ± 0.6 kcal/mol

reactant: C=C[C:1](O)([SH:2])[CH2:3]BO
product: C=C[C:1](O)=[S:2].OB[CH3:3]
bonds: broken C1-C3, S2-H4; formed C3-H4
barrier: 77.3 ± 0.6 kcal/mol
reaction energy: 6.4 ± 0.6 kcal/mol